C[Si](C)(Cl)CCC(=O)O with 6 partners: lowest computed barriers found (gas phase, no zero-point energy; reactants and products apart)

barrier and reaction energy in kcal/mol
hydroxylamine → C[Si](C)(Cl)CCC(O)(O)ON   38 ± 1   -2 ± 1
hydrogen chloride → C[Si](C)(Cl)CCC(=O)Cl.O   31 ± 1   9 ± 1
methanol → COC(O)(O)CC[Si](C)(C)Cl   37 ± 1   0 ± 1
dimethylamine → CN(C)C(=O)CC[Si](C)(C)Cl.O   36 ± 1   -6 ± 1
cyclopentadiene → C[Si](C)(Cl)[C@H](CC(=O)O)[C@@H]1C=CCC1   49 ± 2   -16 ± 1
1,3-butadiene → C=CC(C)O/C(O)=C/C[Si](C)(C)Cl   47 ± 1   12 ± 1